[1,5] shift of a group, calculated barrier and reaction energy (gas phase, no zero-point energy; closed-shell steps only)

(barrier, reaction energy; kcal/mol)
CC1=NC(Cl)=CC1(C)N | CC1=C(C)C(N)C(Cl)=N1 | 58.0 ± 0.6 | -2.3 ± 0.6
NC1CO/C(=N/CCl)C1=S | C=NC1=C(SCl)C(N)CO1 | 25.2 ± 0.7 | 4.8 ± 0.7
CC/C(=C/[SiH3])OC#CC=N | CC/C(=C/[SiH3])NC=C=C=O | 63.6 ± 0.7 | -32.4 ± 0.7
C/C(=C/C(=C=O)SN)OBr | CC(=O)/C=C(/SN)C(=O)Br | 0.5 ± 0.7 | -47.7 ± 0.7
CC1=NC(Cl)=CC1(C)N | CC1=CC(Cl)=NC1(C)N | 34.4 ± 0.6 | -8.2 ± 0.6
C=C(C)/N=C(/SC)N(C)S | C/N=C(/N=C(\C)CS)SC | 48.7 ± 2.1 | -16.9 ± 0.7
C=C(C)/N=C(/SC)N(C)S | CC/C(C)=N\C(=N\S)SC | 58.7 ± 0.7 | -15.2 ± 0.7
C#CC(C)=C=C(Br)CC | CCC#CC(C)=C=CBr | 44.8 ± 0.6 | -0.5 ± 0.6
CO/C(C#CS)=C/C[SiH3] | C=CC(=C=C([SiH3])S)OC | 32.5 ± 0.6 | -3.9 ± 0.6
N#C/C(=N/C(=O)Br)C1(F)C=C1 | N#CC1=C(F)C=COC(Br)=N1 | 46.1 ± 0.8 | -24.7 ± 0.8
C=C(O)P1CC=NC1=O | C=C/N=C1/OP1C(=C)O | 48.1 ± 0.6 | 31.7 ± 0.6
C=C1C(N)=NC=CC1S | C=C1C=CC=NC1(N)S | 28.7 ± 0.6 | 9.8 ± 0.6